Calculated reactions, lowest barriers found (gas phase, no zero-point energy; reactants and products apart; closed-shell steps only; from a machine-learned potential)

O=COC(O)OO
  O=CO.O=COO   activation energy 16.4 ± 0.3 kcal/mol, ΔE -2.4 ± 0.3 kcal/mol  (loss of formic acid)
  O=COC=O.OO   activation energy 45.1 ± 0.3 kcal/mol, ΔE 11.6 ± 0.3 kcal/mol

---

F/C(C#CBr)=C\C1CC1
  C=CC/C=C(\F)C#CBr   activation energy 59.6 ± 2.1 kcal/mol, ΔE -4.1 ± 0.6 kcal/mol
  CCC=C=C(F)C#CBr   activation energy 62.2 ± 2.1 kcal/mol, ΔE 9.5 ± 0.6 kcal/mol
  FC(=C=CBr)[C@H]1[C@@H]2C[C@@H]21   activation energy 84.6 ± 0.6 kcal/mol, ΔE 18.7 ± 0.6 kcal/mol

---

C=C(N)C(=O)NCCC
  CCCNC1(O)CC1=N   activation energy 64.8 ± 0.6 kcal/mol, ΔE 54.0 ± 0.6 kcal/mol
  CCCNC(=O)C(C)=N   activation energy 70.9 ± 0.6 kcal/mol, ΔE -4.2 ± 0.6 kcal/mol  ([1,3] hydrogen shift)
  C=NC(=O)C(=C)N.CC   activation energy 100.1 ± 0.6 kcal/mol, ΔE 34.5 ± 0.6 kcal/mol  (loss of ethane)

---

C=NC(C)(C)[SiH2]Cl
  CC(C)=[N+](C)[SiH-]Cl   activation energy 44.8 ± 0.5 kcal/mol, ΔE 7.9 ± 0.5 kcal/mol
  C=[NH+]C(C)(C)[SiH-]Cl   activation energy 54.1 ± 0.5 kcal/mol, ΔE 32.2 ± 0.5 kcal/mol  ([1,3] hydrogen shift)
  CC1(C)[SiH2]N1CCl   activation energy 56.2 ± 0.5 kcal/mol, ΔE 37.3 ± 0.5 kcal/mol
  C=N[SiH2]C(C)(C)Cl   activation energy 57.0 ± 0.5 kcal/mol, ΔE 15.9 ± 0.5 kcal/mol
  C=C(C)[SiH2]Cl.C=N   activation energy 66.2 ± 0.5 kcal/mol, ΔE 20.1 ± 0.5 kcal/mol
  CC1(C)N=C[SiH]1Cl.[H][H]   activation energy 77.6 ± 0.5 kcal/mol, ΔE 27.7 ± 0.5 kcal/mol  (loss of hydrogen)

---

CC1(C)[C@@H](N)[C@@]1(C)O
  CC(C)=C(C)C=N.O   activation energy 56.0 ± 0.6 kcal/mol, ΔE 0.1 ± 0.6 kcal/mol  (loss of water)
  C=C(O)C(N)C(C)C   activation energy 72.3 ± 2.1 kcal/mol, ΔE -9.9 ± 0.6 kcal/mol
  CC(C)=CC(C)(N)O   activation energy 80.2 ± 2.1 kcal/mol, ΔE -10.4 ± 0.6 kcal/mol
  CC(C)=C(O)C(C)N   activation energy 89.8 ± 2.2 kcal/mol, ΔE -11.6 ± 0.6 kcal/mol

---

O/C=C1/[C@H](Cl)OC[C@@H]1O
  O[C@H](Cl)C1=COC[C@@H]1O   activation energy 29.5 ± 0.6 kcal/mol, ΔE 1.6 ± 0.6 kcal/mol  ([1,3] shift of a group)
  O.O=CC1=CCOC1Cl   activation energy 34.9 ± 0.6 kcal/mol, ΔE 5.7 ± 0.6 kcal/mol  (loss of water)
  O=C[C@@H]1[C@H](Cl)OC[C@@H]1O   activation energy 65.8 ± 0.6 kcal/mol, ΔE -4.1 ± 0.6 kcal/mol  ([1,3] hydrogen shift)
  O=C[C@H]1[C@H](Cl)OC[C@@H]1O   activation energy 67.5 ± 0.7 kcal/mol, ΔE -4.5 ± 0.6 kcal/mol  ([1,3] hydrogen shift)

---

C=C(C)ONC#CCC
  CCC(=C=N)CC(C)=O   activation energy 11.0 ± 0.6 kcal/mol, ΔE -68.0 ± 0.6 kcal/mol  ([3,3] sigmatropic shift)

---

CC([SiH3])ON.FCNC[SiH3]
  CC([SiH3])O[SiH3].NCNCF   activation energy 59.4 ± 2.1 kcal/mol, ΔE -63.1 ± 0.7 kcal/mol

---

N#CN1C=C(CF)CC1S
  N=C=N/C=C(/CF)CC=S   activation energy 38.6 ± 0.7 kcal/mol, ΔE 14.7 ± 0.7 kcal/mol
  N#C/N=C/C(CF)CC=S   activation energy 39.6 ± 0.7 kcal/mol, ΔE 9.3 ± 0.7 kcal/mol
  N#CN/C=C(/CF)CC=S   activation energy 42.5 ± 0.7 kcal/mol, ΔE 9.6 ± 0.7 kcal/mol
  N#Cn1ccc(CF)c1.S   activation energy 52.9 ± 0.7 kcal/mol, ΔE 3.2 ± 0.7 kcal/mol  (loss of hydrogen sulfide)
  N#C/N=C/C(=C\CS)CF   activation energy 60.0 ± 0.7 kcal/mol, ΔE 10.2 ± 0.7 kcal/mol
  C#N.FCC1=CC(S)N=C1   activation energy 71.9 ± 0.8 kcal/mol, ΔE 14.1 ± 0.7 kcal/mol  (loss of hydrogen cyanide)

---

C=C(C)SO
  CC(=S)CO   activation energy 60.7 ± 0.4 kcal/mol, ΔE -11.8 ± 0.3 kcal/mol  ([1,3] shift of a group)
  CC1(O)CS1   activation energy 67.8 ± 2.0 kcal/mol, ΔE -12.1 ± 0.3 kcal/mol
  CC1(C)OS1   activation energy 68.7 ± 0.4 kcal/mol, ΔE 6.2 ± 0.3 kcal/mol
  C=C=C.OS   activation energy 72.0 ± 0.4 kcal/mol, ΔE 41.7 ± 0.4 kcal/mol
  C#CC.[OH2+][S-]   activation energy 76.0 ± 0.4 kcal/mol, ΔE 76.5 ± 0.4 kcal/mol

---

C=CNC(C)(O)C(=S)/N=C/C
  C/C=N/C(SCC=N)=C(/C)O   activation energy 27.5 ± 0.8 kcal/mol, ΔE -3.8 ± 0.8 kcal/mol  ([3,3] sigmatropic shift)
  C/C=N/C(S)=C(/C)O.C=C=N   activation energy 55.8 ± 0.8 kcal/mol, ΔE 24.8 ± 0.8 kcal/mol
  C=C/N=C(\C)C(=S)/N=C/C.O   activation energy 58.5 ± 0.8 kcal/mol, ΔE 14.3 ± 0.8 kcal/mol  (loss of water)
  C=CNC(=C)C(=S)/N=C/C.O   activation energy 66.1 ± 0.8 kcal/mol, ΔE 12.7 ± 0.8 kcal/mol  (loss of water)
  C=C1NC(C)(O)/C(=N/CC)S1   activation energy 72.0 ± 0.8 kcal/mol, ΔE -15.7 ± 0.8 kcal/mol

---

C/C=C1\CCCOC1C
  C/C=C(/CC)CCC=O   activation energy 58.8 ± 0.4 kcal/mol, ΔE 2.7 ± 0.4 kcal/mol
  C/C=C(\CCC)C(C)=O   activation energy 91.1 ± 2.1 kcal/mol, ΔE -7.2 ± 0.4 kcal/mol